Calculated barriers (gas phase, electronic energies; relative to separate molecules)

From CN[C@@]12C[C@@H](C[C@@H]1C)S2

| product | barrier (kcal/mol) | kind |
|---|---|---|
| C=C(NC)C(C)CC=S | 30 ± 1 |  |
| C=CCC(C)C(=S)NC | 49 ± 1 |  |
| CS[C@H]1CC(=N)[C@@H](C)C1 | 75 ± 2 |  |
| CCCC1C/C(=N\C)S1 | 98 ± 1 |  |

---

From C=NC(/C=N/C)OCSN

| product | barrier (kcal/mol) | kind |
|---|---|---|
| C/N=C/C=N/C.NSC=O | 41 ± 1 |  |
| C/N=C/C1NCNSCO1 | 46 ± 1 |  |
| CN1CN=C(OCSN)C1 | 51 ± 1 |  |
| C=N/C(=C\NC)OCSN | 65 ± 1 | [1,3] hydrogen shift |

---

From CC/C=C/CCl.CCO/C=C/F

| product | barrier (kcal/mol) | kind |
|---|---|---|
| C/C=C\[C@@H](CCl)[C@@H](F)COCC | 36 ± 1 | addition |
| C/C=C\[C@@H](CCl)[C@H](CF)OCC | 39 ± 1 | addition |